Computed reactant, transition state and product (gas phase, electronic energies; from a machine-learned potential, ±0.5 kcal/mol)

C#CC1(S)CCN1 → C#CC(=S)CCN

Start (Å)
C -2.60 -0.60 0.47
C -1.45 -0.24 0.52
C -0.04 0.16 0.56
S 0.24 0.90 2.19
C 0.38 0.94 -0.71
C 0.88 -0.42 -1.23
N 0.90 -0.90 0.17
H -3.61 -0.92 0.44
H 1.56 1.05 2.00
H -0.41 1.45 -1.25
H 1.20 1.62 -0.49
H 1.85 -0.44 -1.72
H 0.13 -0.91 -1.86
H 0.56 -1.84 0.33

Saddle point (Å), 28 kcal/mol above the start
C -2.70 -0.54 0.68
C -1.56 -0.15 0.64
C -0.19 0.31 0.55
S 0.56 0.97 2.06
C 0.21 0.98 -0.80
C 1.14 -0.21 -1.08
N 0.84 -0.79 0.26
H -3.71 -0.87 0.74
H 1.40 -0.25 1.31
H -0.61 1.09 -1.50
H 0.71 1.93 -0.64
H 2.20 -0.00 -1.20
H 0.79 -0.86 -1.89
H 0.51 -1.75 0.30

Product (Å), -11 kcal/mol from the start
C -2.82 -0.21 0.43
C -1.75 0.34 0.62
C -0.49 0.98 0.80
S -0.12 1.72 2.20
C 0.43 0.94 -0.39
C 0.71 -0.48 -0.87
N 1.30 -1.26 0.21
H -3.76 -0.68 0.29
H 2.20 -0.88 0.46
H -0.03 1.51 -1.20
H 1.36 1.44 -0.11
H 1.33 -0.42 -1.77
H -0.23 -0.95 -1.16
H 1.45 -2.21 -0.08

Changing bonds at start, saddle and product (Å; atoms numbered as listed): C3–N7 1.48, 1.53, 2.93; S4–H9 1.34, 1.66, 3.89; N7–H9 2.75, 1.30, 1.01